Calculated reactions (gas phase, no zero-point energy; closed-shell steps only; ±0.8 kcal/mol)

C[SiH2][C@@:1]1(/C=C(/C)F)[CH2:2][O:3][C@H:4]1C>>C[SiH2][C:1](/C=C(/C)F)=[CH:4]\C.[CH2:2]=[O:3]
broken C1-C2, O3-C4
barrier 61 kcal/mol